Calculated reactions, lowest barriers found (gas phase, electronic energies; reactants and products apart; closed-shell steps only)

CC[C@@]1(C)CNC(=S)[C@@H]1OC

| product | reaction energy (kcal/mol) | barrier (kcal/mol) | kind |
|---|---|---|---|
| CC[C@@]1(C)CN=C(S)[C@@H]1OC | 11.8 ± 0.8 | 42.0 ± 0.8 | [1,3] hydrogen shift |

* * *

C#CN(C)C1=CCC1C

| product | reaction energy (kcal/mol) | barrier (kcal/mol) | kind |
|---|---|---|---|
| C#CN(C)/C(C=C)=C\C | -3.5 ± 0.6 | 34.9 ± 0.7 | ring opening |
| C#CN(C)/C(C=C)=C/C | -2.5 ± 0.6 | 40.3 ± 0.6 | ring opening |
| C[C@@H]1C[C@H]2C=[C-][N+](C)=C12 | 16.6 ± 0.6 | 42.8 ± 0.6 | ring closure (ring of 5) |
| C=[C-]/[N+](C)=C1\C=CC1C | 28.5 ± 0.6 | 65.5 ± 0.6 | [1,6] hydrogen shift |
| CC1=C[C@@H]2C[C@H](C)C2=N1 | -41.8 ± 0.6 | 77.8 ± 2.1 |  |

* * *

CN(CN)C(=S)CC(N)O

| product | reaction energy (kcal/mol) | barrier (kcal/mol) | kind |
|---|---|---|---|
| CN(CN)C(=S)CC=O.N | 11.8 ± 0.7 | 35.6 ± 0.7 | loss of ammonia |
| C=C(S)N(C)CN.NC=O | 20.1 ± 0.7 | 37.1 ± 0.7 |  |
| CN(CN)C(=S)CC=N.O | 16.0 ± 0.7 | 58.9 ± 0.7 | loss of water |
| CN(CN)[C@@]1(S)C[C@@H](O)N1 | 29.1 ± 0.7 | 60.2 ± 0.8 |  |
| C=N.CNC(=S)CC(N)O | 16.9 ± 0.7 | 61.1 ± 0.8 |  |

* * *

C=CC(C=C)C(C)C

| product | reaction energy (kcal/mol) | barrier (kcal/mol) | kind |
|---|---|---|---|
| C=C/C=C\C.C=CC | 18.5 ± 0.3 | 56.2 ± 0.3 | loss of propene |
| CC(C)[C@@H]1[C@@H]2CC[C@@H]21 | 9.4 ± 0.3 | 62.4 ± 2.0 |  |
| C=CC1(C(C)C)CC1 | 2.8 ± 0.3 | 66.5 ± 0.4 |  |
| C#C.C/C=C/C(C)C | 35.0 ± 0.3 | 68.8 ± 0.3 | loss of acetylene |
| C#C.C/C=C\C(C)C | 36.1 ± 0.3 | 70.6 ± 0.3 | loss of acetylene |
| C=C/C(=C/C)C(C)C | -4.0 ± 0.3 | 80.3 ± 0.3 | [1,3] hydrogen shift |
| CC(C)C1C=CCC1 | -19.8 ± 0.3 | 103.3 ± 0.4 |  |

* * *

C=CN(C#N)C(=O)CC

| product | reaction energy (kcal/mol) | barrier (kcal/mol) | kind |
|---|---|---|---|
| C=C/N=C(\CC)OC#N | 25.5 ± 0.6 | 55.8 ± 0.7 | [1,3] shift of a group |
| C=CN=C=N.CC=C=O | 42.2 ± 0.6 | 66.8 ± 0.7 |  |
| C/C=N/C#N.CC=C=O | 33.5 ± 0.6 | 67.9 ± 0.6 |  |
| C#C.CCC(=O)N=C=N | 44.8 ± 0.6 | 74.3 ± 0.6 | loss of acetylene |
| C=CN(C#N)/C(O)=C/C | 23.4 ± 0.6 | 75.9 ± 0.6 | [1,3] hydrogen shift |
| CCC(=O)n1[c-][nH+]cc1 | 2.6 ± 0.6 | 82.0 ± 0.6 |  |

* * *

CC#CC(=N)Cl.OC1CC=C1F

| product | reaction energy (kcal/mol) | barrier (kcal/mol) | kind |
|---|---|---|---|
| CC1=C=C(Cl)N[C@@]2(F)[C@@H](O)C[C@@H]12 | -24.8 ± 0.8 | 32.9 ± 0.8 | [4+2] cycloaddition |
| CC1=C=C(Cl)N[C@@]2(F)[C@@H]1C[C@@H]2O | -21.1 ± 0.8 | 34.1 ± 0.8 | [4+2] cycloaddition |
| CC1=C=C(Cl)N[C@@H]2C[C@@H](O)[C@]12F | -16.5 ± 0.8 | 36.4 ± 0.8 | [4+2] cycloaddition |
| C=C=C(C(=N)Cl)[C@@H]1C[C@@H](O)[C@H]1F | -28.8 ± 0.8 | 37.0 ± 0.8 | addition |
| C/C=C(\C(=N)Cl)[C@@]1(F)C=C[C@@H]1O | -39.0 ± 0.8 | 39.3 ± 0.8 | addition |

* * *

NC(=O)/C(Cl)=N/OCO

| product | reaction energy (kcal/mol) | barrier (kcal/mol) | kind |
|---|---|---|---|
| C=O.NC(=O)/C(Cl)=[NH+]/[O-] | 25.7 ± 0.6 | 30.1 ± 0.6 | loss of formaldehyde |
| N=C(O)/C(Cl)=N/OCO | 12.6 ± 0.6 | 49.0 ± 0.6 | [1,3] hydrogen shift |
| N=C1OC1(Cl)NOCO | 51.3 ± 0.6 | 53.8 ± 0.6 |  |
| C=O.NC(=O)/C(Cl)=N/O | 17.4 ± 0.6 | 55.1 ± 0.6 | loss of formaldehyde |
| C=O.NC(=O)C(Cl)N=O | 36.9 ± 0.6 | 58.8 ± 0.7 | loss of formaldehyde |

* * *

C=CO/C(CC(N)O)=C(/C)O

| product | reaction energy (kcal/mol) | barrier (kcal/mol) | kind |
|---|---|---|---|
| C=CO/C(CC=O)=C(/C)O.N | 10.4 ± 0.8 | 42.6 ± 0.8 | loss of ammonia |
| C=COC(=C)C(C)O.NC=O | 3.4 ± 0.8 | 47.8 ± 0.8 |  |
| C=CO/C(CC=N)=C(/C)O.O | 12.9 ± 0.8 | 54.2 ± 0.8 | loss of water |
| C=C.CC(=O)C(=O)CC(N)O | -3.9 ± 0.8 | 65.3 ± 2.1 | loss of ethylene |
| C/C(O)=C1\CC(N)OCCO1 | -7.6 ± 0.8 | 68.2 ± 0.8 |  |

* * *

CC1=COCC(O)=N1

| product | reaction energy (kcal/mol) | barrier (kcal/mol) | kind |
|---|---|---|---|
| CC1=COCC(=O)N1 | -10.3 ± 0.6 | 36.7 ± 0.6 | [1,3] hydrogen shift |
| C=C(O)/N=C(/C)C=O | 13.1 ± 0.6 | 39.0 ± 0.6 | ring opening |
| CC1=NC(O)=COC1 | 9.4 ± 0.6 | 52.5 ± 0.6 | [1,5] hydrogen shift |
| CC1C=[O+][CH-]C(O)=N1 | 38.8 ± 0.6 | 55.5 ± 0.6 | hydrogen shift |
| CC1=NC(=O)COC1 | 0.0 ± 0.6 | 77.3 ± 0.6 | [1,5] hydrogen shift |
| CO/C=C(/C)N=C=O | 3.2 ± 0.6 | 86.0 ± 0.6 |  |

* * *

C=C1CC1B(C)C=O

| product | reaction energy (kcal/mol) | barrier (kcal/mol) | kind |
|---|---|---|---|
| C=C1CC1[BH-](C)C#[O+] | -6.0 ± 0.6 | 12.2 ± 0.6 | [1,2] hydrogen shift |
| CB1C2=C(C2)CC1O | 22.2 ± 0.6 | 58.4 ± 0.6 |  |
| C#CCCB(C)C=O | 0.3 ± 0.6 | 78.5 ± 0.6 |  |

* * *

COC(=S)C(C=N)C(C)=O

| product | reaction energy (kcal/mol) | barrier (kcal/mol) | kind |
|---|---|---|---|
| C#N.COC(=S)/C=C(\C)O | 13.3 ± 0.7 | 35.4 ± 0.7 | loss of hydrogen cyanide |
| C#N.CO/C(S)=C\C(C)=O | 22.7 ± 0.7 | 41.7 ± 0.7 | loss of hydrogen cyanide |
| COC(=S)/C(C=N)=C(/C)O | -2.6 ± 0.7 | 54.0 ± 0.8 |  |
| COC1=C(C=N)C(C)(O)S1 | 17.1 ± 0.7 | 63.5 ± 0.7 |  |
| C=C(O)C(C=N)C(=S)OC | 10.4 ± 0.7 | 72.2 ± 0.7 | [1,3] hydrogen shift |

* * *

CCN=C=CO.NSC1=CCN1

| product | reaction energy (kcal/mol) | barrier (kcal/mol) | kind |
|---|---|---|---|
| CC/N=C1/[C@@H](O)[C@@H]2CN[C@]12SN | -40.2 ± 0.8 | 25.6 ± 0.9 | [2+2] cycloaddition |
| CC/N=C\[C@@H](O)[C@H]1CN=C1SN | -47.7 ± 0.8 | 32.9 ± 0.9 | addition |